Calculated reaction energies (gas phase, no zero-point energy; products apart; closed-shell steps only)

C[C@@H]1[C@@H](C)ON1[C@H:1]([CH3:2])[Br:3]>>C[C@@H]1[C@@H](C)ON1[CH:1]=[CH2:2].[BrH:3]
broken C1-Br3, C2-H4; formed Br3-H4
ΔE = +23.0 ± 0.7 kcal/mol

C[C@H](Br)[N:3]1[O:2][C@H:1](C)[C@H:4]1C>>CC(Br)/[N:3]=[CH:4]/C.C[CH:1]=[O:2]
broken C1-C4, O2-N3
ΔE = -29.3 ± 0.6 kcal/mol

C[C@H](Br)[N:3]1[O:2][C@H:1](C)[C@H:4]1C>>CC(Br)/[N:3]=[CH:4]\C.C[CH:1]=[O:2]
broken C1-C4, O2-N3
ΔE = -23.9 ± 0.6 kcal/mol

C[C@H](Br)[N:1]1O[C@H](C)[C@H:2]1[CH3:3]>>C[C@H](Br)[NH:1]O[C@H](C)[CH:2]=[CH2:3]
broken N1-C2, C3-H4; formed N1-H4
ΔE = +0.8 ± 0.6 kcal/mol

* * *

CCC(S)C(NC)=[C:1]=N[NH2:2]>>CCC(S)/C(NC)=[CH:1]\N=[NH:2]
broken N2-H3; formed C1-H3
ΔE = -18.1 ± 0.7 kcal/mol

CCC([SH:1])[C:2](=C=NN)NC>>CC[C@H]([S-:1])[C@H:2](C#[N+]N)NC
broken S1-H3; formed C2-H3
ΔE = +43.4 ± 2.1 kcal/mol

CNC(=C=NN)[CH:2]([CH2:1]C)[SH:3]>>CNC(=C=NN)[CH:2]=[S:3].C[CH3:1]
broken C1-C2, S3-H4; formed C1-H4
ΔE = +15.0 ± 0.7 kcal/mol

* * *

CN(SCO)C(/C=[CH:2]/O)=[CH2:1]>>CN(SCO)C1=C[CH:2](O)[CH2:1]1
formed C1-C2
ΔE = +3.7 ± 0.7 kcal/mol

C[N:2](C(/C=C/O)=[CH2:1])[S:3][CH2:4]O>>C/[N:2]=C(\C=C\O)[CH3:1].O[CH:4]=[S:3]
broken N2-S3, C4-H5; formed C1-H5
ΔE = -9.6 ± 0.7 kcal/mol

C=C(N(C)SC[OH:3])/[CH:1]=[CH:2]/O>>C=C1N(C)SC[O:3][CH:2](O)[CH2:1]1
broken O3-H4; formed C1-H4, C2-O3
ΔE = -16.7 ± 0.7 kcal/mol

C=C(/C=C/O)N(C)[S:1][CH2:2][OH:3]>>C=C(/C=C/O)N(C)[SH:1].[CH2:2]=[O:3]
broken S1-C2, O3-H4; formed S1-H4
ΔE = +19.2 ± 0.7 kcal/mol

C=C(N(C)SCO)/[CH:1]=C/[OH:2]>>C=C(N(C)SCO)[CH2:1]C=[O:2]
broken O2-H3; formed C1-H3
ΔE = -8.3 ± 0.7 kcal/mol

CN(SCO)C(/C=C/[OH:2])=[CH2:1]>>CN(SCO)/C(=C/C=[O:2])[CH3:1]
broken O2-H3; formed C1-H3
ΔE = -15.0 ± 0.7 kcal/mol